Easiest reactions found, calculated (gas phase, electronic energies; reactants and products apart; closed-shell steps only)

reactant: C=NC#CPC.O=NC1(Cl)C=C1
product: CPC1=C=NC[C@@H]2[C@H]1[C@@]2(Cl)N=O
barrier: 0.70 ± 0.04 eV
reaction energy: -1.91 ± 0.04 eV

reactant: C=NC#CPC.O=NC1(Cl)C=C1
product: CN=C=C(PC)C1=CC1(Cl)N=O
barrier: 2.50 ± 0.09 eV
reaction energy: -1.86 ± 0.04 eV

reactant: C#CC(S)BN.P[SiH]1CC1
product: C=C(P[SiH]1CC1)C(S)BN
barrier: 2.52 ± 0.09 eV
reaction energy: -1.65 ± 0.03 eV

reactant: C[C@@]1(O)N[C@H](O)C[C@@](N)(O)S1
product: C[C@@]1(O)N[C@H](O)CC(=O)S1.N
barrier: 1.54 ± 0.03 eV
reaction energy: 0.29 ± 0.03 eV

reactant: C[C@@]1(O)N[C@H](O)C[C@@](N)(O)S1
product: CC(=O)S[C@](N)(O)C[C@H](N)O
barrier: 1.73 ± 0.03 eV
reaction energy: -0.16 ± 0.03 eV

reactant: C[C@@]1(O)N[C@H](O)C[C@@](N)(O)S1
product: C[C@](N)(O)S[C@](N)(O)CC=O
barrier: 1.83 ± 0.03 eV
reaction energy: 0.35 ± 0.03 eV

reactant: C[C@@]1(O)N[C@H](O)C[C@@](N)(O)S1
product: CC(=O)N[C@H](O)C[C@@](N)(O)S
barrier: 2.40 ± 0.03 eV
reaction energy: -0.48 ± 0.03 eV

reactant: CCC/C(C)=C(/F)CCl
product: C=C(F)/C(C)=C\CC.Cl
barrier: 2.05 ± 0.03 eV
reaction energy: 0.68 ± 0.03 eV

reactant: CCC/C(C)=C(/F)CCl
product: C=C(F)C(=C)CCC.Cl
barrier: 2.39 ± 0.03 eV
reaction energy: 0.66 ± 0.03 eV

reactant: CCC/C(C)=C(/F)CCl
product: CCCC(C)=C=CCl.F
barrier: 3.17 ± 0.03 eV
reaction energy: 1.12 ± 0.03 eV

reactant: CCC/C(C)=C(/F)CCl
product: C=C(C)/C(F)=C/Cl.CC
barrier: 3.44 ± 0.09 eV
reaction energy: 0.94 ± 0.03 eV

reactant: CCC/C(C)=C(/F)CCl
product: CC1(C(F)CCl)CCC1
barrier: 4.55 ± 0.03 eV
reaction energy: 0.19 ± 0.03 eV